[R]C(O)S (loss of hydrogen): calculated barriers for 8 substituents R (gas phase, electronic energies; products apart; closed-shell steps only; lowest routes found; from a machine-learned potential)

R = isopropyl: CC(C)C(O)S → CC(C)C(=O)S.[H][H]

| R | barrier (kcal/mol) | reaction energy (kcal/mol) |
|---|---|---|
| methoxy | 81.4 ± 0.4 | 5.5 ± 0.4 |
| isopropyl | 87.4 ± 0.4 | 15.8 ± 0.4 |
| methyl | 88.6 ± 0.3 | 16.2 ± 0.3 |
| isopropenyl | 89.4 ± 0.4 | 14.7 ± 0.4 |
| dimethylphosphino | 90.0 ± 0.4 | 17.9 ± 0.4 |
| aminomethyl | 90.2 ± 0.4 | 17.6 ± 0.3 |
| H | 92.0 ± 0.2 | 19.7 ± 0.2 |
| trimethylsilyl | 93.9 ± 0.5 | 18.0 ± 0.5 |